Hydrogen shift: 12 computed examples (gas phase, electronic energies; closed-shell steps only)

(barrier, reaction energy; kcal/mol)
CCC1C=CC(C)(C)NC1 | CCC1=C[CH-]C(C)(C)[NH2+]C1 | 66.3 ± 0.7 | 51.9 ± 0.7
[BH2-]1[SH+]C12CCON2 | [BH2-]1SC12CCO[NH2+]2 | 33.9 ± 0.5 | 3.1 ± 0.5
O=NC1=C(S)C(N=O)NN1 | O=N[C@@H]1N=[NH+]/C(=N\[O-])[C@@H]1S | 56.9 ± 0.7 | 8.6 ± 2.1
CCC1=COCC1(C)N | CC[C@@H]1C=[O+][CH-][C@@]1(C)N | 71.5 ± 0.7 | 48.8 ± 0.6
CCC1=CC(C)(CC)CN1 | CCC1=[NH+][CH-]C(C)(CC)C1 | 61.4 ± 0.7 | 33.5 ± 0.7
SC1=CSCN1 | SC1=C[SH+]C[N-]1 | 56.9 ± 0.4 | 38.1 ± 0.4
CC1(N)CCCN1 | CC1(N)C[CH-]C[NH2+]1 | 75.7 ± 0.5 | 67.4 ± 0.5
CC1=C(C=S)CCN1 | CC1=C(C=S)[CH-]C[NH2+]1 | 77.8 ± 0.6 | 61.8 ± 0.6
C=C1CCSC(C)(CC)S1 | C=C1[CH-]CSC(C)(CC)[SH+]1 | 80.4 ± 0.7 | 73.5 ± 0.7
C/N=C1/CC=C(C)NC1 | C/N=C1\[CH-][NH+]=C(C)CC1 | 46.9 ± 0.7 | 16.9 ± 0.7
NOC1([SiH3])NCCS1 | NOC1([SiH3])[NH2+]C[CH-]S1 | 76.4 ± 0.6 | 70.0 ± 0.6
O[C@@]12CC[C@@H](CO1)N2 | O[C@@]12C[CH-][C@@H](CO1)[NH2+]2 | 78.1 ± 0.6 | 73.9 ± 0.6